Loss of ethanol: 4 computed examples (gas phase, no zero-point energy; products apart; closed-shell steps only; machine-learned potential)

(barrier, reaction energy; kcal/mol)
CCOC(O)(CC)OC → CCC(=O)OC.CCO: 37.9 ± 0.4, -0.7 ± 0.4
CCOC1(N)CCCO1 → CCO.N=C1CCCO1: 45.8 ± 0.6, +11.2 ± 0.6
C=NC(C)(C/C=N\C)OCC → C=NC(=C)C/C=N\C.CCO: 63.8 ± 0.8, +20.4 ± 0.8
CCOC1(O)CCN1OC → CCO.CON1CCC1=O: 52.8 ± 0.7, +5.5 ± 0.7